Reactions found by calculation (electronic energies, gas phase; relative to separate molecules; from a machine-learned potential, ±0.8 kcal/mol)

reactant: C#CCC[C:1](F)=[O:2].F[B:3](F)[F:4]
product: C#CCC[C:1](F)([O:2][B:3](F)F)[F:4]
bonds: broken B3–F4; formed C1–F4, O2–B3
barrier: 24.2 kcal/mol
reaction energy: 3.7 kcal/mol

reactant: F[B:5](F)[F:6].F[C:1](CC[C:3]#[CH:4])=[O:2]
product: F[C:1]1([O:2][B:5](F)F)CC/[C:3]1=[CH:4]/[F:6]
bonds: broken B5–F6; formed C1–C3, O2–B5, C4–F6
barrier: 47.8 kcal/mol
reaction energy: 8.3 kcal/mol